Easiest reactions found, calculated (gas phase, electronic energies; relative to the pair in contact; products in contact; ±3 kJ/mol)

From COP(=O)(OC)OC.[Br-]

| product | barrier (kJ/mol) | reaction energy (kJ/mol) | kind |
|---|---|---|---|
| CBr.COP(=O)([O-])OC | 72 | 11 | substitution at carbon |